Addition: 16 computed examples (gas phase, no zero-point energy; relative to separate molecules; closed-shell steps only; machine-learned potential)

(barrier; kJ/mol)
- CC1=NC1(C)C.FCC1=NCN1 → CC1(C)N[C@@]1(C)[C@]1(CF)N=CN1: 183 ± 4
- C=CC1NO1.CCC1C=NC1 → CC[C@@H]1C=N[C@H]1CC[C@H]1NO1: 134 ± 3
- C/N=C/C(=N)Cl.C=C=S → C=CSC(N=C)C(=N)Cl: 113 ± 3
- N=C(N)CCS.NC1=C(F)CC1 → N=C1CCC1(F)C(N)(N)CCS: 91 ± 4
- C/C(N)=C(/C)Cl.C=NC(=N)Cl → C/C(Cl)=C(/C)NC/N=C(\N)Cl: 12 ± 3
- C#COCN.O=C1[C@@H]2[C@@H](S)[C@H]12 → NCO[C]CS[C@@H]1[C@H]2C(=O)[C@@H]12: 150 ± 9
- C/C(N)=C(/C)Cl.C=NC(=N)Cl → C=C(N)C(C)(Cl)N(C)C(=N)Cl: 148 ± 3
- Oc1ccoc1.PCS/C=C\S → OC1=COCC1S/C=C\SCP: 176 ± 4
- C=C(F)C(C)F.C=CCC → CCCCC/C(F)=C(/C)F: 155 ± 3
- C=C(F)CBr.PCC(Br)Br → CC(F)(CBr)PCC(Br)Br: 181 ± 3
- C/C(N)=C/C=N.C=C(C)NCF → C=C(C)N[C@@H](F)N/C=C\[C@@H](C)N: 303 ± 9
- C#CC(C)Cl.OCC(=S)CO → C=C(S/C(=C\O)CO)C(C)Cl: 88 ± 3
- O=C=NC1=CN1.O[SiH]1COC1 → O/C(=N/C1=CN1)O[SiH]1COC1: 183 ± 3
- C=CCC1=CS1.N=CPN → C=CCC1(N/C=P/N)CS1: 73 ± 3
- C/C(C#N)=N/O.CNC(=N)O → CN[C@@H](O)N[C@@](C)(C#N)N=O: 239 ± 3
- C=C=NNSC.CC1C/C1=N/O → C#CN(NSC)[C@@]1(NO)C[C@@H]1C: 170 ± 4